Computed reactions, easiest found (gas phase, electronic energies; products apart; closed-shell steps only)

C/C=N/C(/N=C/CBr)OCC

| product | barrier (kcal/mol) | reaction energy (kcal/mol) |
|---|---|---|
| CC#N.CCO/C=N\CCBr | 39 ± 1 | -3 ± 1 |
| C/C=N/C=N/CCBr.CC=O | 43 ± 1 | 5 ± 1 |
| C/C=N/C=N\CCBr.CC=O | 45 ± 1 | 6 ± 1 |
| CC/N=C\OCC.N#CCBr | 45 ± 1 | 5 ± 1 |
| CC/N=C\N=C\CBr.CC=O | 46 ± 1 | 9 ± 1 |
| Br.C=C/N=C(/N=C/C)OCC | 64 ± 1 | 8 ± 1 |

* * *

CC1=C[C@]1(N)[C@](F)(Cl)CCl

| product | barrier (kcal/mol) | reaction energy (kcal/mol) |
|---|---|---|
| C[C@@]12C[C@]1(N)[C@](F)(Cl)[C@H]2Cl | 61 ± 2 | -18 ± 1 |
| C[C@H]1[C@@H]2[C@@H](Cl)[C@@](F)(Cl)[C@@]21N | 61 ± 2 | -14 ± 1 |
| CC1=CC1(N)/C(Cl)=C/Cl.F | 63 ± 1 | 18 ± 1 |
| CC1=CC1(N)CC(F)(Cl)Cl | 78 ± 1 | 6 ± 1 |

* * *

COC(O)(C#N)C(C)C

| product | barrier (kcal/mol) | reaction energy (kcal/mol) |
|---|---|---|
| COC(=O)C(C)C.[C-]#[NH+] | 42 ± 1 | 13 ± 1 |
| CC(C)C(=O)C#N.CO | 45 ± 1 | 13 ± 1 |
| C=O.CC(C)C(O)=C=N | 65 ± 1 | 46 ± 1 |
| C=CC.COC(O)=C=N | 78 ± 1 | 63 ± 1 |
| CCC.COC(=O)C#N | 89 ± 1 | 6 ± 1 |

* * *

CC[C@H]1C(=O)CCC[C@]1(C)Cl

| product | barrier (kcal/mol) | reaction energy (kcal/mol) |
|---|---|---|
| CCC1=C(C)CCCC1=O.Cl | 49 ± 1 | 14 ± 1 |
| CCC1C(=O)CCC=C1C.Cl | 50 ± 1 | 19 ± 1 |
| C=C1CCCC(=O)C1CC.Cl | 51 ± 1 | 23 ± 1 |
| C=C.CC1(Cl)C=C(O)CCC1 | 66 ± 1 | 36 ± 1 |
| CCC1=C(O)CCCC1(C)Cl | 77 ± 1 | 8 ± 1 |
| CCCC(C)(Cl)CCC=C=O | 90 ± 1 | 27 ± 1 |